Isomers by computed energy, kcal/mol (gas phase, no zero-point energy; best shapes found; from a machine-learned potential, ±0.6 kcal/mol)

| isomer | energy |
|---|---|
| COCC(F)=S | 0 |
| FC1(S)COC1 | 7 |
| CO/C=C(\F)S | 8 |
| C=C(F)SOC | 15 |
| C/[S+]=C(/F)C[O-] | 51 |

| isomer | energy |
|---|---|
| CC1(N)CNNCN1 | 0 |
| C=NNCC(C)(N)N | 6 |
| CC(=N)CNNCN | 10 |
| C=C(N)CNNCN | 13 |
| C=NC(C)(N)CNN | 15 |
| CC1(N)[CH-]N[NH2+]CN1 | 68 |
| CC1(N)C[NH2+]N[CH-]N1 | 69 |

| isomer | energy |
|---|---|
| CC[N+](C)(C)CS(C)(=O)=O | 0 |
| CC[N+](C)(C)S(=O)(=O)CC | 1 |
| CC[O+]=S(C)(=O)CN(C)C | 24 |
| C=S(=O)(O)C[N+](C)(C)CC | 43 |
| CC[N+]1(C)CS(C)(=O)(O)C1 | 58 |

| isomer | energy |
|---|---|
| CN(C)COC(=O)CS | 0 |
| CN(C)COCC(=O)S | 12 |
| CN(C)COC(O)C=S | 24 |
| CN(C)COC(S)C=O | 25 |
| CN(C)CO[C@@H]1O[C@@H]1S | 37 |

| isomer | energy |
|---|---|
| C=C1CC(C)(Br)N1C | 0 |
| C=C(C)N(C)C(=C)Br | 5 |
| C#CN(C)C(C)(C)Br | 20 |
| [CH-]=C(Br)[NH+](C)C(=C)C | 66 |

| isomer | energy |
|---|---|
| CC(F)C(=S)/C=C/O | 0 |
| CCC(=S)C(F)C=O | 2 |
| C/C=C(/S)C(F)C=O | 4 |
| C/C=C1/S[C@@H](O)[C@@H]1F | 4 |
| C/C=C(S)\C(F)=C\O | 9 |
| C=CC(=S)C(F)CO | 9 |
| C/C=C1/[SH+]C(O)[C-]1F | 73 |